Isomers, calculated energies in kJ/mol (gas phase, electronic energies; best shapes found)

CC(CS)N1CNCS1 < C=NCN(S)C(C)CS < C=NC[NH+]([S-])C(C)CS < C=[NH+]CN([S-])C(C)CS
0, 62 ± 3, 96 ± 3, 165 ± 9

---

C=C(Cl)[C@](C)(N)[C@H](C)NC < CNC/C(Cl)=C(/C)C(C)N < CNC[C@@]1(Cl)[C@@H](C)[C@@]1(C)N
0, 3 ± 3, 21 ± 3